Calculated relative energies of isomers, kcal/mol (gas phase, no zero-point energy; best shapes found; machine-learned potential, ±0.7 kcal/mol)

O=C1CCCC(=O)O1  0
O=CC1CCC(=O)O1  16
O=C1CC[C@H]2O[C@@H]2O1  81

---

C/C=C1/C(=O)OCN1C  0
CCc1c([O-])oc[n+]1C  7
C/C=C/C(=O)O/C=N/C  8
CCC1OC([O-])=C=[N+]1C  25
CC[C@]12C(=O)O[C@H]1N2C  36